Calculated reactions and barriers (gas phase, no zero-point energy; products apart; ±0.5 kcal/mol)

CC(=[O:1])[O:2][C:3](=O)[O:4][C:5](C)=O → CC([O:1][C:5](C)=O)=[O:2].O=[C:3]=[O:4] (loss of carbon dioxide): broken O2–C3, O4–C5; formed O1–C5; activation energy 25 kcal/mol   ΔE = -14 kcal/mol

CC(=O)OC([O:3][C:2](=O)[CH3:1])=[O:4] → CC(=O)OC(=[O:3])[OH:4].O=[C:2]=[CH2:1] (loss of ketene): broken C1–H5, C2–O3; formed O4–H5; activation energy 38 kcal/mol   ΔE = 24 kcal/mol

CC(=O)OC(=O)OC([CH3:1])=[O:2] → CC(=O)OC(=O)OC(=[CH2:1])[OH:2] ([1,3] hydrogen shift): broken C1–H3; formed O2–H3; activation energy 77 kcal/mol   ΔE = 21 kcal/mol